Calculated barriers (gas phase, no zero-point energy; closed-shell steps only; machine-learned potential)

**CC(C)N1[C@H](O)[C@]1(N)C#N**
- CC(C)N(C=O)C(N)=C=N: barrier 42 ± 1 kcal/mol
- CC(C)N(C=O)C(N)C#N: barrier 42 ± 1 kcal/mol
- CC(C)NC(N)(C#N)C=O: barrier 43 ± 1 kcal/mol

* * *

**CC(O)[N+](=O)O**
- CC=[OH+].O=NO: barrier 7 ± 1 kcal/mol
- CC1O[N+]1=O.O: barrier 49 ± 1 kcal/mol

* * *

**CC1=C(N)[C@H](O)[C@@H](C)O1**
- Cc1cc(N)c(C)o1.O: barrier 57 ± 1 kcal/mol
- CC(=O)[C@]1(N)[C@H](C)[C@H]1O: barrier 58 ± 2 kcal/mol
- C[C@H]1O[C@@H](C)[C@]2(N)O[C@H]12: barrier 62 ± 1 kcal/mol
- CC(=O)/C(N)=C\C(C)O: barrier 66 ± 1 kcal/mol
- CC/C(O)=C(/N)C(C)=O: barrier 70 ± 1 kcal/mol
- CCO/C(C)=C(/N)C=O: barrier 90 ± 1 kcal/mol

* * *

**CN=C=NCCNC**
- C=CNC.CNC#N: barrier 52 ± 1 kcal/mol
- C=N/C=N/C.C=NC: barrier 60 ± 1 kcal/mol
- C=N/C(CNC)=N/C: barrier 70 ± 1 kcal/mol
- C=NC#N.CCNC: barrier 76 ± 2 kcal/mol

* * *

**C=CO/C(=C\C)CO**
- C=C[C@]1(CO)O[C@@H]1C: barrier 47 ± 1 kcal/mol
- C/C=C1/COC(C)O1: barrier 53 ± 1 kcal/mol
- C#C.CCC(=O)CO: barrier 60 ± 1 kcal/mol
- C/C=C1/COCCO1: barrier 73 ± 1 kcal/mol

* * *

**CCC(C(=N)O)C(=O)NO**
- CCC(C(N)=O)C(=O)NO: barrier 34 ± 1 kcal/mol
- CC[C@H]1C(=O)NO[C@]1(N)O: barrier 39 ± 1 kcal/mol
- CCC(C#N)C(=O)NO.O: barrier 62 ± 1 kcal/mol
- C=C.N=C(O)/C=C(/O)NO: barrier 66 ± 1 kcal/mol
- CCCC(=N)O.O=C=NO: barrier 90 ± 1 kcal/mol